Isomers by computed energy, kcal/mol (gas phase, no zero-point energy; best shapes found; machine-learned potential)

isomer,energy
C=C[C@@H]1C(=N)CC[C@@H]1F,0.0
C[C@H](F)[C@@H]1[C@@H](C)[C@]12C=N2,55.9 ± 0.6
C=C[C@H](C1=CN1)[C@H](C)F,74.0 ± 0.6

---

isomer,energy
CCC(=O)C(C)(N)SC,0.0
C/C=C(\O)C(C)(N)SC,12.1 ± 0.6
CC[C@]1(O)N[C@@]1(C)SC,22.6 ± 0.6

---

isomer,energy
CB([S-])C#[O+],0.0
C=[B-](S)C#[O+],18.5 ± 0.4
OC1=CB1S,25.7 ± 0.4

---

isomer,energy
C/C(O)=N/C/C=C\O,0.0
C/C(O)=N\C/C=C/O,3.9 ± 0.6
C/C=N/CC(O)C=O,6.4 ± 0.6
CC(O)NCC=C=O,12.8 ± 0.6
C[C@H](O)N1C[C@H]1C=O,20.3 ± 0.6

---

isomer,energy
CC(=O)OC1C=CNC=C1,0.0
CC(=O)O[C@H]1[C@H]2C=NC[C@H]21,17.1 ± 0.7
C=C1O[C@@H]2C=CNC[C@@H]2O1,23.1 ± 0.7

---

isomer,energy
N[C@H]1CNC[C@]1(O)CF,0.0
CNCC(N)C(=O)CF,9.0 ± 0.6
NCCNCC(=O)CF,10.4 ± 0.6
CNCC(O)(C=N)CF,13.2 ± 0.7

---

isomer,energy
CC1(CCC=N)OC1=S,0.0
C=C1CCC(NO)C1=S,12.6 ± 0.7
C[C@]12CC[C@H](NO1)C2=S,12.9 ± 0.7
CC1=C([S-])C([NH+]=O)CC1,32.9 ± 2.1

---

isomer,energy
C[C@]12CCC[C@@]1(C#N)S2,0.0
CC1=C(N=C=S)CCC1,0.3 ± 0.7
CC1=C(SC#N)CCC1,7.2 ± 0.7
C=C1CCCC12SC2=N,26.1 ± 0.7

---

isomer,energy
CC[C@@]1(SC)C=C[C@@H](C)C1,0.0
CC[C@@]1(SC)C=C[C@H](C)C1,0.0
CC[C@]1(SC)C[C@@H]2C[C@H]1C2,13.1 ± 0.7
C=CCC(C=C)(CC)SC,22.4 ± 0.7
CC[C@@H](C[C@H]1C=CC1)SC,28.2 ± 0.7

---

isomer,energy
CCC/C(O)=N/C(=O)C(F)=S,0.0
CCCC(=O)/N=C(\O)C(F)=S,1.0 ± 0.8
CC/C=C(\O)NC(=O)C(F)=S,4.6 ± 0.8
CC/C=C(O)/N=C(\O)C(F)=S,19.1 ± 0.8